Calculated reaction energies (electronic energies, gas phase)

# C#CCCC(=O)C[SiH3]

| product | reaction energy (kJ/mol) | kind |
|---|---|---|
| O=C1CCC=C[SiH2]C1 | -154 ± 2 |  |
| C#CCC/C(O)=C/[SiH3] | +39 ± 2 | [1,3] hydrogen shift |
| C=C1CC/C(=C/[SiH3])O1 | -69 ± 2 |  |
| C=C1CC/C(=C\[SiH3])O1 | -68 ± 2 |  |
| OC1(C[SiH3])C=C=CC1 | +191 ± 9 |  |
| [SiH3]CC1=CCC=CO1 | -67 ± 2 |  |